Loss of hydrogen fluoride, calculated (gas phase, no zero-point energy; closed-shell steps only; ±0.7 kcal/mol)

(barrier; kcal/mol)
CN[C@@]1(O)CC[C@@H](F)NC1>>CNC1(O)CCC=NC1.F  47
CC1=CCCC1(F)CF>>CC1=CCC=C1CF.F  55
CCCC(F)(Cl)C=N>>CC/C=C(\Cl)C=N.F  66
N[C@@H]1C[C@]12CP2F>>F.N[C@@H]1C[C@]12C=P2  73
O=CN(CCO)CC(F)F>>F.O=CN(/C=C/F)CCO  77
CC(=O)NCN(C=O)CC(F)(F)F>>CC(=O)N1CN(C=O)CC1(F)F.F  94